[4+2] cycloaddition, calculated (electronic energies, gas phase; relative to separate molecules; closed-shell steps only; from a machine-learned potential)

(barrier; kcal/mol)
COC1=CSC1.O=C=C=CN=O | CO[C@]12CS[C@H]1ON=CC2=C=O | 3 ± 2
C=C1[C@@H]2O[C@H]12.O=NC(=S)SS | SSC1=NOC[C@@]2(S1)[C@H]1O[C@H]12 | 14 ± 2
C/C=C/C=C=O.CSCC=S | CSC[C@H]1S[C@H](C)C=CC1=O | 14 ± 1
C#CC(=N)C=O.COC1C=N1 | CO[C@H]1[C@@H]2NC(C=O)=C=CN21 | 20 ± 1
C#C/N=C(\C)F.C=NCC[SiH3] | CC1(F)N=C=CCN1CC[SiH3] | 21 ± 1
FC(F)=S.Nc1conn1 | NC1=NN2OC1SC2(F)F | 21 ± 1
FC#CNCF.N#CN=C=O | O=C1N=C=NC(F)=C1NCF | 21 ± 1
C=C(C)OC#N.Cc1coc(O)c1 | CC1=C[C@]2(O)C[C@](C)(OC#N)[C@H]1O2 | 22 ± 1
FC(F)=S.Nc1conn1 | NC1=NN2OC1C(F)(F)S2 | 23 ± 1
C/C=C(\F)N=O.O=C=C(N=O)N1C=NO1 | C[C@H]1C(=O)[C@@](N=O)(N2C=NO2)ON=C1F | 24 ± 1
C/C=C1/C=NC1.N=CC1(S)CC1 | C[C@H]1N[C@@H](C2(S)CC2)N2C=C1C2 | 55 ± 1
C/N=C/N=C\N.N=c1occn1O | CN1C=N[C@H](N)[C@]2(N1)OC=CN2O | 61 ± 1